Calculated reaction path (electronic energies, gas phase; machine-learned potential, ±0.6 kcal/mol)

N[C@@H]1[C@H]2O[C@H](O)[C@@H]12 → NC(C=O)/C=C/O

Start (Å)
N 0.316 -1.701 1.433
C 0.415 -0.958 0.212
C 0.836 0.460 0.390
O 1.019 1.081 -0.884
C -0.383 0.897 -1.196
O -1.054 2.095 -1.334
C -0.609 0.148 0.105
H -0.419 -2.392 1.384
H 1.181 -2.182 1.637
H 0.729 -1.452 -0.705
H 1.348 0.848 1.255
H -0.518 0.358 -2.132
H -0.899 2.610 -0.537
H -1.484 0.197 0.733

Saddle point (Å), 35 kcal/mol above the start
N 0.363 -1.615 1.426
C 0.402 -0.876 0.196
C 1.025 0.463 0.296
O 1.321 1.185 -0.756
C -0.609 0.792 -1.189
O -1.123 1.979 -1.393
C -0.697 0.129 0.067
H -0.404 -2.274 1.421
H 1.217 -2.140 1.557
H 0.636 -1.414 -0.726
H 1.409 0.725 1.285
H -0.365 0.286 -2.114
H -1.278 2.403 -0.540
H -1.418 0.366 0.831

Product (Å), -26 kcal/mol from the start
N 0.508 -1.441 1.166
C 0.656 -0.437 0.114
C 1.793 0.479 0.527
O 2.732 0.749 -0.177
C -1.252 0.518 -1.140
O -2.385 1.235 -1.339
C -0.598 0.373 0.013
H -0.345 -1.964 1.024
H 1.276 -2.099 1.145
H 0.910 -0.841 -0.871
H 1.697 0.888 1.549
H -0.917 0.050 -2.055
H -2.637 1.660 -0.515
H -0.962 0.839 0.922

Bond lengths, start to saddle to product (Å; atoms in order): C3-C7 1.51, 1.77, 2.45; O4-C5 1.45, 2.02, 4.11


C=CC(=O)C(=O)NC → C=CC(=O)/C(O)=N\C ([1,3] hydrogen shift)

Start (Å)
C 0.628 0.249 2.905
C -0.157 0.599 1.884
C 0.256 0.295 0.496
O 1.328 -0.191 0.199
C -0.751 0.711 -0.581
O -1.512 1.636 -0.344
N -0.730 0.056 -1.759
C 0.119 -1.048 -2.177
H 1.571 -0.245 2.720
H 0.343 0.450 3.927
H -1.103 1.100 2.018
H -1.382 0.430 -2.427
H 0.224 -1.778 -1.381
H -0.359 -1.529 -3.026
H 1.111 -0.710 -2.465

Saddle point (Å), 45 kcal/mol above the start
C 0.299 0.083 3.006
C -0.306 0.477 1.883
C 0.340 0.251 0.573
O 1.448 -0.223 0.428
C -0.473 0.642 -0.633
O -1.316 1.621 -0.605
N -0.497 0.107 -1.814
C 0.262 -1.001 -2.350
H 1.271 -0.391 2.961
H -0.160 0.226 3.972
H -1.274 0.956 1.879
H -1.377 1.121 -1.823
H 0.929 -1.412 -1.595
H -0.420 -1.773 -2.700
H 0.857 -0.660 -3.195

Product (Å), 13 kcal/mol from the start
C 0.367 0.144 2.849
C -0.284 0.478 1.734
C 0.366 0.307 0.411
O 1.510 -0.075 0.276
C -0.485 0.595 -0.806
O -1.278 1.677 -0.601
N -0.545 -0.037 -1.896
C 0.275 -1.205 -2.157
H 1.380 -0.233 2.797
H -0.098 0.240 3.819
H -1.294 0.858 1.749
H -1.783 1.787 -1.416
H 0.731 -1.642 -1.271
H -0.347 -1.946 -2.654
H 1.071 -0.925 -2.845

Changing bonds at start, saddle and product (Å; atoms numbered as listed): N7-H12 1.01, 1.34, 2.26; O6-H12 2.41, 1.32, 0.97


OCOCOCB(O)O → C=[O+][CH2-].OCOB(O)O

Start (Å)
C -1.380 1.384 1.250
O -0.224 0.613 1.459
C -0.407 -0.781 1.375
O -0.300 -1.290 0.086
C 1.025 -1.222 -0.462
O -1.780 1.460 -0.086
B 1.071 -0.225 -1.697
O 2.215 0.034 -2.391
O -0.057 0.397 -2.102
H -2.223 0.949 1.787
H -1.141 2.367 1.650
H 0.364 -1.211 2.018
H -1.402 -1.054 1.726
H 1.739 -0.922 0.312
H 1.303 -2.233 -0.771
H -1.133 1.982 -0.570
H 2.981 -0.421 -2.045
H -0.791 0.143 -1.528

Saddle point (Å), 49 kcal/mol above the start
C -0.557 1.823 0.689
O 0.146 0.626 0.472
C -0.762 -1.974 1.270
O -0.324 -2.114 0.063
C 0.886 -1.716 -0.362
O -1.764 1.910 -0.017
B 0.629 0.356 -0.832
O 1.935 0.687 -1.159
O -0.242 0.350 -1.916
H -0.817 1.849 1.743
H 0.087 2.672 0.440
H -0.095 -1.624 2.042
H -1.804 -2.195 1.411
H 1.641 -1.633 0.410
H 1.135 -2.158 -1.313
H -1.554 2.139 -0.926
H 2.437 0.898 -0.371
H -1.117 0.078 -1.635

Product (Å), 40 kcal/mol from the start
C -0.630 1.606 0.003
O 0.656 1.534 -0.554
C -0.960 -1.567 2.255
O -0.527 -1.771 1.027
C 0.720 -1.942 0.646
O -1.633 1.790 -0.967
B 0.950 0.561 -1.494
O 2.258 0.336 -1.795
O 0.014 -0.171 -2.151
H -0.883 0.676 0.511
H -0.613 2.432 0.710
H -0.261 -1.626 3.074
H -2.028 -1.546 2.355
H 1.499 -1.964 1.392
H 0.855 -2.070 -0.410
H -1.520 2.661 -1.356
H 2.834 0.866 -1.242
H -0.871 0.171 -1.995

Bond lengths, start to saddle to product (Å; atoms in order): O2-C3 1.41, 2.87, 4.48; C5-B7 1.59, 2.14, 3.30; O2-B7 3.51, 1.42, 1.38